Calculated start, saddle point and product (gas phase, electronic energies; machine-learned potential, ±0.7 kcal/mol)

C/C=C1/C(=C\C)[C@H](N)O[C@H]1C → C=CC1=C(CC)[C@H](C)O[C@H]1N ([1,5] hydrogen shift)

Start (Å)
C -2.9 -0.8 0.3
C -1.5 -0.9 -0.3
C -0.4 -0.1 0.1
C 0.9 -0.2 -0.4
C 1.6 -1.1 -1.1
C 1.0 -2.4 -1.6
C 1.6 1.1 0.2
N 3.0 0.9 0.4
O 0.9 1.3 1.4
C -0.5 1.0 1.1
C -1.3 2.2 0.6
H -3.3 -1.8 0.5
H -3.5 -0.3 -0.4
H -2.9 -0.2 1.3
H -1.4 -1.6 -1.1
H 2.6 -0.9 -1.3
H 0.4 -2.2 -2.5
H 1.8 -3.1 -1.8
H 0.4 -2.8 -0.9
H 1.5 1.9 -0.5
H 3.1 0.1 1.1
H 3.4 1.7 0.8
H -0.9 0.7 2.1
H -2.3 1.9 0.4
H -1.2 3.0 1.4
H -0.8 2.6 -0.3

Saddle point (Å), 37.0 kcal/mol above the start
C 1.7 1.9 0.9
C 0.3 1.4 0.8
C -0.0 0.3 -0.1
C -1.0 -0.6 0.1
C -1.7 -0.8 1.3
C -1.6 0.3 2.3
C -0.9 -1.7 -0.9
N -1.0 -3.0 -0.4
O 0.3 -1.4 -1.6
C 0.9 -0.2 -1.2
C 1.0 0.7 -2.4
H 1.9 2.6 0.1
H 2.4 1.2 0.8
H 1.8 2.5 1.8
H -0.5 2.1 0.9
H -2.0 -1.7 1.6
H -1.8 -0.0 3.3
H -2.0 1.3 2.1
H -0.3 0.8 2.0
H -1.7 -1.6 -1.7
H -0.9 -3.7 -1.1
H -0.2 -3.2 0.2
H 1.9 -0.4 -0.8
H 1.5 1.7 -2.1
H 1.6 0.3 -3.2
H 0.0 1.0 -2.8

Product (Å), -1.1 kcal/mol from the start
C 2.0 1.5 1.1
C 0.5 1.4 0.9
C 0.1 0.2 0.0
C -0.8 -0.7 0.3
C -1.8 -0.9 1.4
C -2.4 0.1 2.0
C -0.8 -1.7 -0.9
N -0.5 -3.0 -0.4
O 0.1 -1.2 -1.8
C 0.8 -0.0 -1.3
C 0.6 1.1 -2.3
H 2.5 1.6 0.2
H 2.4 0.5 1.5
H 2.3 2.3 1.8
H 0.1 2.3 0.5
H -1.9 -1.9 1.7
H -3.1 -0.1 2.8
H -2.3 1.2 1.7
H 0.0 1.3 1.9
H -1.8 -1.8 -1.4
H -0.4 -3.7 -1.1
H 0.5 -3.0 0.0
H 1.8 -0.2 -1.2
H 1.2 2.0 -1.9
H 1.0 0.9 -3.2
H -0.4 1.4 -2.4

Changing bonds at start, saddle and product (Å; atoms numbered as listed): C6–H19 1.09, 1.41, 2.68; C2–H19 2.76, 1.43, 1.09


CSCS(=O)(=O)Cl.[Br-] → CSCS(=O)(=O)Br.[Cl-] (substitution at sulfur)

Start (Å)
C 0.6 -0.4 0.2
S 0.3 -1.3 -1.3
O 1.1 -0.8 -2.4
O 0.3 -2.7 -1.0
Cl -1.7 -0.9 -1.7
S 0.4 1.4 0.0
C -1.3 1.6 0.6
H 1.6 -0.6 0.5
H -0.1 -0.8 0.9
H -1.4 1.1 1.5
H -2.0 1.3 -0.1
H -1.4 2.7 0.8
Br 3.5 -0.7 1.8

Saddle point (Å), 11.2 kcal/mol above the start
C 0.3 -0.5 0.8
S 0.8 -1.2 -0.8
O 1.0 -0.4 -1.9
O 1.0 -2.6 -0.8
Cl -1.6 -1.4 -1.2
S 0.5 1.3 0.8
C -1.1 1.8 0.2
H 1.1 -0.9 1.5
H -0.7 -0.8 1.0
H -2.0 1.4 0.8
H -1.3 1.3 -0.8
H -1.1 2.8 0.1
Br 3.3 -0.8 0.0

Product (Å), -1.3 kcal/mol from the start
C 0.2 -0.5 0.7
S 1.2 -1.2 -0.6
O 1.0 -0.5 -1.8
O 1.2 -2.6 -0.6
Cl -3.0 -1.0 0.5
S 0.3 1.2 0.9
C -0.9 1.7 -0.3
H 0.6 -1.0 1.6
H -0.8 -0.9 0.5
H -1.8 1.1 -0.2
H -0.5 1.6 -1.3
H -1.1 2.8 -0.1
Br 3.3 -0.7 0.1

Bond lengths, start to saddle to product (Å; atoms in order): S2–Cl5 2.10, 2.48, 4.34; S2–Br13 4.47, 2.64, 2.27


O=CCS(=O)(=O)Cl.[CH2-]C#N → CC#N.O=S(=O)(Cl)/C=C\[O-] (hydrogen transfer between molecules)

Start (Å)
C -0.1 -0.3 0.7
S 0.4 0.7 2.1
O 1.6 1.3 2.0
O 0.0 0.0 3.3
Cl -1.0 2.2 1.9
C 0.7 -1.6 0.6
O 1.7 -1.8 1.2
H 0.0 0.4 -0.2
H -1.2 -0.5 0.8
H 0.2 -2.3 -0.1
C -0.3 0.9 -2.2
C -0.7 -0.4 -2.2
N -1.0 -1.5 -2.1
H 0.6 1.1 -2.8
H -1.1 1.7 -2.3

Saddle point (Å), 0.8 kcal/mol above the start
C -0.2 -0.3 0.7
S 0.3 0.7 2.0
O 1.6 1.3 1.8
O 0.0 0.2 3.3
Cl -1.0 2.3 1.7
C 0.5 -1.6 0.6
O 1.6 -1.8 1.1
H -0.1 0.3 -0.3
H -1.3 -0.5 0.8
H 0.0 -2.3 0.0
C -0.1 0.9 -1.9
C -0.5 -0.4 -2.3
N -0.8 -1.6 -2.5
H 0.8 1.2 -2.3
H -0.9 1.6 -2.1

Product (Å), -39.5 kcal/mol from the start
C -0.7 -1.4 1.8
S -0.5 0.2 2.0
O 0.7 0.8 1.4
O -0.8 0.6 3.4
Cl -2.0 1.2 0.9
C -0.3 -2.1 0.6
O 0.2 -1.7 -0.4
H 0.6 0.2 -1.3
H -1.3 -1.9 2.6
H -0.6 -3.2 0.7
C 0.8 1.2 -1.6
C 0.9 1.3 -3.0
N 1.0 1.4 -4.2
H 1.8 1.4 -1.1
H 0.1 1.9 -1.2

Bond lengths, start to saddle to product (Å; atoms in order): C1–H8 1.12, 1.23, 3.71; H8–C11 2.14, 1.70, 1.09